Isomers by computed energy, kJ/mol (electronic energies, gas phase; best shapes found; ±2 kJ/mol)

isomer,energy
C=CC(C)[Si](C)(C)O,0
CC(C=O)[Si](C)(C)C,85
C=CC(O)[Si](C)(C)C,153
C[C@H]1O[C@@H]1[Si](C)(C)C,183

---

isomer,energy
Cl[C@]12C[C@H](CON1)CO2,0
OCC1CON=C(Cl)C1,5
C=C(CO)C/C(Cl)=N\O,42
C=C(CO)CC(Cl)N=O,116

---

isomer,energy
O=CC(=O)NCBr,0
N=C(C=O)OCBr,87
N=C1O[C@H](Br)[C@@H]1O,106

---

isomer,energy
C/C=C/CN=C=S,0
C=CC(C)SC#N,14
C[C@H]1C[C@@H]1N=C=S,25